Computed reactions and their energies (electronic energies, gas phase; products apart; ±0.6 kcal/mol)

Reactions of CC1CC2=C1S2

| product | reaction energy (kcal/mol) |
|---|---|
| CC1CC1=C=S | -52.3 |
| C=C1S/C1=C/C | -55.8 |
| C/C=C1/C[C]S1 | -22.3 |

Reactions of C#C/C=C(\NC)OCC

| product | reaction energy (kcal/mol) |
|---|---|
| C=C=C/C(=N/C)OCC | -0.5 |
| C#CCC(=O)NC.C=C | -0.9 |
| C=C=C/C(=[NH+]\[CH2-])OCC | 35.7 |
| C#CC/C(=N/C)OCC | 1.0 |
| C#C/C=C(/O)NC.C=C | 18.5 |
| C=C=C[C@]1(NC)O[C@@H]1C | 9.7 |

Reactions of CC1OC(=C=O)N(C)N1C

| product | reaction energy (kcal/mol) |
|---|---|
| C/C=N/C.CN=C=O.[C-]#[O+] | -43.0 |
| C=NC(C)O/C(C=O)=N/C | -33.1 |
| C=CN(C)N(C)C(=O)C=O | -24.4 |
| C=CN(C)N(C)C(O)=C=O | 9.3 |